Isomers by computed energy, kcal/mol (gas phase, no zero-point energy; best shapes found; machine-learned potential)

CC#C/C=C(/N)CC  0.0
C=C=C=CC(N)CC  19.8 ± 0.6
C=C=C=[C-]C([NH3+])CC  78.0 ± 0.6

---

C[C@@H](F)[C@@]12NCC[C@]1(CO)S2  0.0
C[C@@H](F)[C@]1(C(=S)CO)CCN1  24.9 ± 0.8
C[C@@H](F)[C@]1([C@]2(S)CO2)CCN1  42.4 ± 0.8

---

COC(=O)/C=C(\C)C=S  0.0
COC(=O)C1C/C1=C\S  22.0 ± 0.7
CO/C(O)=C\CC#CS  48.2 ± 0.7
C=C(C=[SH+])/C=C(\[O-])OC  55.2 ± 2.1
CO/C(O)=C1\C\C1=C/S  58.1 ± 0.7
COC(=[OH+])C1C/C1=C\[S-]  64.6 ± 0.7

---

S=CSC1CC=NC1  0.0
S=CSC1=CCNC1  12.7 ± 0.6
C=NC/C=C/SC=S  24.0 ± 0.6
C=N/C=C/[C@@H]1S[C@@H]1S  25.2 ± 0.6
[CH2-]/[NH+]=C\C=C\SC=S  43.9 ± 0.6

---

BNCC(C)=O  0.0
CC1=[NH+]C[BH2-]O1  1.1 ± 0.4
BOC(=C)CN  16.9 ± 0.4
BOC1(C)CN1  25.0 ± 0.4

---

C[C@@]1(N)CC[C@H](Cl)C1=O  0.0
CCC(Cl)C(=O)C(C)=N  10.1 ± 0.7
CC(=N)CCC(Cl)C=O  13.9 ± 0.7
C=C(N)CCC(Cl)C=O  18.4 ± 0.6